Calculated relative energies of isomers, kJ/mol (electronic energies, gas phase; best shapes found; ±2 kJ/mol)

| isomer | energy |
|---|---|
| CN1SC[C@@H]2CSPO[C@]21C | 0 |
| CN[C@]1(C)OPSC[C@H]1C=S | 20 |
| CNC1(C)OPSC/C=C\S1 | 31 |
| C/[NH+]=C(/C)OPSC/C=C/[S-] | 91 |
| C/[NH+]=C(\C)OPSC/C=C/[S-] | 108 |

| isomer | energy |
|---|---|
| CCO[C@@H]1[C@@H](C)CC[C@H]1O | 0 |
| CCO[C@H]1CO[C@@H](C)[C@@H]1C | 25 |
| C=C[C@H](C)[C@H](CO)OCC | 78 |

| isomer | energy |
|---|---|
| C=C(OCCN)C(C)=O | 0 |
| CCC(=C=O)OCCN | 75 |
| CCC1=C(O)C(CN)O1 | 80 |

| isomer | energy |
|---|---|
| NC(N)(O)C(=O)F | 0 |
| NC(=[NH2+])C([O-])(O)F | 41 |
| NC1(N)OC1(O)F | 95 |

| isomer | energy |
|---|---|
| CC1OC(=N)CN1C | 0 |
| CC1OC(N)=CN1C | 54 |
| C/C=[N+](C)\C=C(\N)[O-] | 59 |
| CC(O)N(C)C=C=N | 135 |
| CC1=[N+](C)[CH-]C(N)O1 | 168 |

| isomer | energy |
|---|---|
| C/C=C\C(=O)C(C)Cl | 0 |
| CC=C=C(O)C(C)Cl | 99 |
| CC=C=C(O)CCCl | 101 |

| isomer | energy |
|---|---|
| CCc1cc(N)n[nH]1 | 0 |
| CCc1cc(N)[nH]n1 | 9 |
| CCC1=NNC(=N)C1 | 59 |
| CCC1=CC(N)N=N1 | 126 |
| CCC1=N[NH2+]C([NH-])=C1 | 171 |
| CCc1cc([NH3+])n[n-]1 | 179 |

| isomer | energy |
|---|---|
| O=Cc1ccn[nH]1 | 0 |
| O=Cc1cc[nH]n1 | 1 |
| O=CC1=CCN=N1 | 127 |
| O=CC1=N[NH2+][C-]=C1 | 317 |

| isomer | energy |
|---|---|
| CNC(=O)/C(F)=C/CO | 0 |
| C/N=C(O)\C(F)=C\CO | 72 |
| CN/C(O)=C(F)/C=C/O | 91 |
| CN/C(O)=C(F)\C=C\O | 94 |
| CN/C(O)=C(\F)C1CO1 | 160 |

| isomer | energy |
|---|---|
| CCCC/N=C(\N)CO | 0 |
| CCCCN(O)C(C)=N | 127 |
| C=C(N)N(O)CCCC | 173 |